Calculated relative energies of isomers, kcal/mol (electronic energies, gas phase; best shapes found)

O=C1OCC1C1CC1 < O=C=C(CO)C1CC1 < OC1=C(C2CC2)CO1
0.0, 17.0 ± 0.3, 33.0 ± 0.3

C=C=CC(=N/C)/C(C)=N/O < C=C/C=C(\[N-]C)C(C)=[N+]=O < C=C[C@H]1/C(=N/C)[C@@]1(C)N=O
0.0, 23.8 ± 2.2, 23.9 ± 0.7

CC/C=C(\Cl)C(C)C < CC/C=C(\Cl)CCC < CCC[C@]1(Cl)C[C@@H]1C
0.0, 0.8 ± 0.6, 9.4 ± 0.6

CC(C)C1COC(=O)C1 < C[C@H]1CC(=O)C[C@H]1CO < CC(C)C1C=C(O)OC1 < CC(C)C(C=C=O)CO < CC(C)C(C#CO)CO
0.0, 12.0 ± 0.4, 24.8 ± 0.4, 33.6 ± 0.4, 62.4 ± 0.4

CNC1CC/C(=N/C(N)=O)C1 < C=CCC/C(=N/C)NC(N)=O < CN1[C@H]2CC[C@]1(NC(N)=O)C2 < CN1[C@H]2CC[C@]1(/N=C(\N)O)C2 < CN1[C@H]2CC[C@]1(NC(=N)O)C2 < C[NH+]1C2CCC1(/N=C(/N)[O-])C2
0.0, 9.6 ± 0.8, 14.0 ± 0.8, 29.2 ± 0.8, 30.6 ± 0.8, 38.2 ± 0.8

C/C(CNNC=N)=N\S < C/C(CNNC=N)=N/S < CC1(N=S)CNNCN1 < C=NNC[NH2+]/C(C)=N/[S-] < CC1(N=S)CN[N-]C[NH2+]1
0.0, 1.2 ± 2.1, 18.8 ± 2.1, 37.5 ± 2.1, 50.1 ± 2.1

NCC(F)(Br)N=S < FC1(Br)CNN1S < F[C@H]1[C@@H](Br)NN1S
0.0, 14.3 ± 2.1, 16.3 ± 2.1

CC(C)C1COC1=O < CC(C)C(=C=O)CO < CC(C)C1=C(O)OC1
0.0, 17.8 ± 0.3, 34.1 ± 0.3

CC1(C)C=CC(F)(S)OC1 < CC1(C)COC(F)=C(S)C1 < CC1(C)CO/C(=C(/F)S)C1 < CC(C)(/C=C\C(F)=S)CO < CC(C)(C=C=C(F)S)CO
0.0, 0.2 ± 0.7, 8.1 ± 0.7, 14.7 ± 0.7, 34.4 ± 0.7

CC(=O)N/C(C)=C\O < CC(=O)O/C=C(/C)N < CC1=COC(C)(O)N1
0.0, 4.1 ± 0.6, 12.6 ± 0.6